Easiest reactions found, calculated (electronic energies, gas phase; reactants and products apart; closed-shell steps only)

Reactions of CCC1=C=C(C)C=C(O)[SiH]1O

| product | barrier (kcal/mol) | reaction energy (kcal/mol) | kind |
|---|---|---|---|
| CC[C@@]1(O)C=C(C)C#C[Si@@H]1O | 57.6 ± 0.8 | +5.7 ± 0.8 | [1,5] shift of a group |
| CCC1=C=C(C)CC(=O)[SiH]1O | 61.1 ± 0.8 | -8.9 ± 0.8 | [1,3] hydrogen shift |
| CCC#C/C(C)=C\C(O)[Si-]=[OH+] | 62.7 ± 0.8 | +21.6 ± 0.8 |  |
| CC[C@@H]1C2=C(C)[C@@H]2C(=O)[Si@H]1O | 69.3 ± 0.8 | +6.8 ± 0.8 |  |

Reactions of C/C(O)=C(\C)[C@@H](C)[C@H]([SiH3])Cl

| product | barrier (kcal/mol) | reaction energy (kcal/mol) | kind |
|---|---|---|---|
| C/C=C(\C)C(C)=O.[SiH3]CCl | 52.9 ± 0.7 | +9.2 ± 0.7 |  |
| CC(=O)[C@H](C)[C@@H](C)[C@H]([SiH3])Cl | 61.3 ± 0.8 | -9.9 ± 0.7 | [1,3] hydrogen shift |
| C/C=C(\C)[C@@H](C)[C@@H](Cl)[SiH2]O | 67.2 ± 0.7 | -36.4 ± 0.7 |  |
| C=C=C(C)[C@@H](C)[C@H]([SiH3])Cl.O | 82.2 ± 0.7 | +28.7 ± 0.7 | loss of water |
| C.CC(=C=O)[C@@H](C)[C@H]([SiH3])Cl | 90.5 ± 0.8 | +15.7 ± 0.7 | loss of methane |

Reactions of C/N=C(/F)CCl.C=C(NC)SC

| product | barrier (kcal/mol) | reaction energy (kcal/mol) | kind |
|---|---|---|---|
| C=N[C@@](F)(CCl)[C@@](C)(NC)SC | 37.3 ± 0.8 | -18.5 ± 0.8 | addition |

Reactions of C[C@@]12[C@H]3C[C@@]14O[C@]342

| product | barrier (kcal/mol) | reaction energy (kcal/mol) | kind |
|---|---|---|---|
| CC1=C=CCC1=O | 2.7 ± 0.3 | -74.1 ± 0.3 |  |

Reactions of C=C=N/C(O)=C(\C)C=O

| product | barrier (kcal/mol) | reaction energy (kcal/mol) | kind |
|---|---|---|---|
| C=C=NC(=O)/C(C)=C\O | 1.5 ± 0.6 | -5.8 ± 0.6 | [1,5] hydrogen shift |
| CC#N.CC(=C=O)C=O | 38.4 ± 0.6 | -8.1 ± 0.6 |  |

Reactions of CC(C)C#CC(C)(N)CO

| product | barrier (kcal/mol) | reaction energy (kcal/mol) | kind |
|---|---|---|---|
| C=C(C#CC(C)C)CO.N | 73.0 ± 0.7 | +15.6 ± 0.7 | loss of ammonia |
| C=O.CC(C)C#CC(C)N | 93.0 ± 0.7 | +21.9 ± 0.7 | loss of formaldehyde |
| C#CC(C)(N)CO.C=CC | 111.0 ± 0.7 | +30.1 ± 0.7 | loss of propene |

Reactions of C=C(Cl)NP(=[NH2+])=C([O-])NS

| product | barrier (kcal/mol) | reaction energy (kcal/mol) | kind |
|---|---|---|---|
| C/C(Cl)=[NH+]\P(N)/C([O-])=N/S | 26.4 ± 0.7 | +17.9 ± 0.7 | [1,6] hydrogen shift |
| CC(=N)Cl.[NH+]#P=C([O-])NS | 35.2 ± 0.7 | +34.1 ± 0.7 |  |
| C#CNP(=[NH2+])=C([O-])NS.Cl | 36.3 ± 0.7 | +33.3 ± 0.7 | loss of hydrogen chloride |
| NP1N=C(Cl)CC1(O)NS | 40.1 ± 0.8 | -3.8 ± 0.7 |  |
| C=C(Cl)NP(N)/C(O)=N\S | 45.2 ± 0.7 | +11.2 ± 0.7 | [1,3] hydrogen shift |

Reactions of C=C(CC)/C(CCN)=N/C

| product | barrier (kcal/mol) | reaction energy (kcal/mol) | kind |
|---|---|---|---|
| CCC1=C(CCN)N(C)C1 | 47.5 ± 0.7 | +15.7 ± 0.7 | ring closure (ring of 4) |

Reactions of CCC1(C)CCC(N)=N1

| product | barrier (kcal/mol) | reaction energy (kcal/mol) | kind |
|---|---|---|---|
| CCC1(C)CCC(=N)N1 | 52.5 ± 0.6 | +2.4 ± 0.6 | [1,3] hydrogen shift |
| C=C.CC1=NC(N)CC1 | 69.7 ± 0.6 | +35.1 ± 0.6 | loss of ethylene |
| C.CCC1=NC(N)=CC1 | 77.2 ± 0.6 | +22.7 ± 0.6 | loss of methane |
| CCC(C)(CC)N=C=N | 96.7 ± 0.6 | +19.7 ± 0.6 |  |

Reactions of COC1OCN(N)C1=O

| product | barrier (kcal/mol) | reaction energy (kcal/mol) | kind |
|---|---|---|---|
| COC1OC[N+]([NH-])=C1O | 38.9 ± 0.6 | +35.2 ± 0.6 | [1,4] hydrogen shift |
| COC1O[CH-]N([NH3+])C1=O | 77.7 ± 0.6 | +77.0 ± 0.7 | [1,3] hydrogen shift |
| COCN(N)C(=O)C=O | 79.5 ± 0.6 | +8.4 ± 0.6 |  |
| COC1=C([O-])[NH+](N)CO1 | 93.8 ± 0.7 | +50.0 ± 0.6 | hydrogen shift |
| COC1O[CH-][N+](N)=C1O | 100.7 ± 0.6 | +62.4 ± 0.6 | [1,4] hydrogen shift |
| COC([C]O)OCN=N | 107.0 ± 0.6 | +84.3 ± 0.6 |  |

Reactions of NC1C/C1=C\C(=O)F

| product | barrier (kcal/mol) | reaction energy (kcal/mol) | kind |
|---|---|---|---|
| C=C(C=[NH2+])/C=C(/[O-])F | 19.0 ± 0.6 | +6.5 ± 2.1 | ring opening |
| NC1C=C1/C=C(\O)F | 49.3 ± 0.6 | +29.8 ± 0.6 | [1,5] hydrogen shift |
| NC1CC1=C=C(O)F | 82.4 ± 0.6 | +41.5 ± 0.6 | [1,3] hydrogen shift |

Reactions of CC1(C)C[SiH2]1.Cl/C=C1\CN1

| product | barrier (kcal/mol) | reaction energy (kcal/mol) | kind |
|---|---|---|---|
| CC1(C)C/C(=C/Cl)CN[SiH2]1 | 29.1 ± 0.7 | -93.2 ± 0.7 |  |
| CC1(C)C[Si@@H]1[C@H](Cl)[C@H]1CN1 | 47.0 ± 0.7 | -41.1 ± 0.7 | addition |